Computed reactant, transition state and product (gas phase, electronic energies; ±0.03 eV)

NNC(=O)C(O)=C=O → NN/C(O)=C1/OC1=O

12
reactant, positions in Å
N 0.7 2.1 0.8
N 0.5 0.7 0.7
C -0.2 0.2 -0.3
O -0.7 0.9 -1.2
C -0.4 -1.3 -0.4
O -1.2 -1.7 -1.5
C 0.1 -2.1 0.5
O 0.6 -2.8 1.3
H -0.2 2.5 0.9
H 1.2 2.4 0.0
H 0.9 0.1 1.4
H -1.4 -0.9 -1.9

12
transition state, 1.80 eV above the reactant
N 0.6 2.1 0.7
N 1.0 0.8 0.3
C 0.0 0.1 -0.4
O -0.5 0.7 -1.4
C -0.3 -1.2 -0.2
O -1.1 -2.1 -0.9
C -0.2 -2.3 0.6
O -0.1 -3.2 1.4
H -0.4 2.1 0.9
H 0.8 2.7 -0.1
H 1.4 0.3 1.1
H -1.1 0.1 -1.9

12
product, +1.54 eV relative to the reactant
N 0.6 2.2 0.7
N 1.0 0.9 0.3
C 0.1 0.1 -0.4
O -0.4 0.7 -1.5
C -0.3 -1.2 0.0
O -1.0 -2.2 -0.7
C -0.4 -2.5 0.5
O -0.2 -3.4 1.2
H -0.4 2.2 0.9
H 0.7 2.8 -0.1
H 1.4 0.4 1.1
H -1.1 0.1 -1.9

Bond lengths, start to saddle to product (Å; atoms in order): O6-H12 0.97, 2.43, 2.57; O4-H12 2.02, 0.97, 0.96; O6-C7 2.35, 1.74, 1.38


C=C[C@@H]1COC[C@@]1(O)F → C/C=C/COCC(=O)F

18
reactant, positions in Å
C 0.6 1.9 1.9
C -0.2 1.2 1.0
C 0.4 0.4 -0.2
C -0.4 0.6 -1.5
O -0.1 -0.6 -2.2
C -0.3 -1.6 -1.3
C 0.2 -1.1 0.0
O -0.6 -1.5 1.0
F 1.5 -1.6 0.3
H 0.1 2.4 2.7
H 1.6 1.9 1.8
H -1.3 1.2 1.1
H 1.4 0.6 -0.3
H 0.0 1.5 -2.0
H -1.4 0.7 -1.3
H -1.3 -1.9 -1.2
H 0.3 -2.5 -1.7
H -0.4 -1.1 1.8

18
transition state, 1.61 eV above the reactant
C 0.1 1.0 2.1
C -0.3 1.2 0.8
C 0.4 0.7 -0.3
C -0.2 0.7 -1.7
O -0.1 -0.6 -2.2
C -0.4 -1.5 -1.1
C 0.4 -1.1 0.1
O 0.1 -1.4 1.3
F 1.8 -1.4 -0.2
H -0.5 1.4 2.9
H 1.2 1.1 2.3
H -1.4 1.4 0.6
H 1.5 0.8 -0.2
H 0.4 1.3 -2.4
H -1.2 1.0 -1.7
H -1.4 -1.4 -0.8
H -0.2 -2.5 -1.4
H 0.0 -0.3 1.9

18
product, -0.01 eV relative to the reactant
C 0.3 1.3 2.2
C -0.3 1.1 0.8
C 0.4 1.0 -0.3
C -0.2 0.7 -1.6
O 0.1 -0.6 -2.1
C -0.4 -1.6 -1.3
C 0.3 -1.9 0.0
O -0.1 -2.4 1.0
F 1.7 -1.7 -0.1
H -0.2 2.2 2.6
H 1.3 1.4 2.1
H -1.4 1.0 0.7
H 1.5 1.1 -0.3
H 0.2 1.4 -2.4
H -1.3 0.8 -1.6
H -1.5 -1.4 -1.0
H -0.4 -2.5 -1.9
H 0.0 0.5 2.8

Changing bonds at start, saddle and product (Å; atoms numbered as listed): C3-C7 1.55, 1.92, 2.94; O8-H18 0.96, 1.34, 3.38; C1-H18 3.14, 1.30, 1.09